[1,2] hydrogen shift, calculated barrier and reaction energy (gas phase, no zero-point energy; closed-shell steps only)

barrier, reaction energy in kJ/mol
CCC1=C(F)CNC1=O → CCC1=C([O-])[NH2+]C=C1F: 306 ± 3, +164 ± 3
NOC(=O)C1=NC=NNC1 → NOC(=O)C1C=[NH+][N-]C=N1: 237 ± 3, +52 ± 3
CC1=CO/C(=C/O)P1 → CC1=COC(C=[OH+])[P-]1: 198 ± 2, +154 ± 9
NCSC1CCC=NC1 → NCSC1CC[C]NC1: 338 ± 3, +148 ± 3
[SiH3][C@@H]1CCNS[C@@H]1CCS → [SiH3]C1CCN[SH+][C-]1CCS: 327 ± 3, +209 ± 3
C#C[SiH2]C1=CON1 → C#C[SiH2]C1[C]ON1: 263 ± 2, +155 ± 2
C=CC(P)C1=NCN=C1 → C=CC(P)C1=NCN[C]1: 338 ± 3, +143 ± 3
NOC(=O)C1=NC=NNC1 → NO/C([O-])=C1/CN=[NH+]C=N1: 249 ± 3, +49 ± 3
CC=C=C1NC=NN1 → CC=C=C1N[C]NN1: 269 ± 2, +114 ± 2
C=C/C=C1/CC(S)=C1N → C=C/C=C1/CC([S-])C1=[NH2+]: 154 ± 3, +95 ± 3